Computed activation energies (electronic energies, gas phase; machine-learned potential)

product, barrier (kcal/mol)

# C=C/C=C\C(C)=C=NCBr
CC1=CC=CCN(CBr)[C]1	21.6 ± 0.7  (ring closure (ring of 7))
CC1=C[C@H]2C[C@H]2/C1=N/CBr	37.0 ± 2.2

# NCC1CCPOO1
NCC1CC[PH](=O)O1	14.0 ± 2.1  ([1,2] shift of a group)

# C[C@]12C=CNO[C@@]1(O)CN2
C/C(=C\C=N)NCC(=O)O	21.9 ± 0.7
C/C(=C/C=N)NCC(=O)O	28.9 ± 0.7
CC1(/C=C\NO)NCC1=O	46.7 ± 0.7
CNC1(C)C=CNOC1=O	73.2 ± 0.7
CC1/C=C\NOC(=O)CN1	74.7 ± 0.7

# C=C=CN(C)S
C=C/C=[N+](/C)[S-]	18.8 ± 0.5  ([1,4] hydrogen shift)
C=C[CH-][N+](=C)S	40.1 ± 0.4  ([1,4] hydrogen shift)
C=C(S)/C=N/C	41.8 ± 0.5  ([1,3] shift of a group)
CC1=CN(C)S1	49.8 ± 0.4
C#C/C=N/C.S	53.3 ± 2.1  (loss of hydrogen sulfide)